Computed reactions, easiest found (electronic energies, gas phase; reactants and products apart; closed-shell steps only)

reaction, barrier, reaction energy (kcal/mol)
CNC1(OCO)C=C1C>>C=C(C)C(=O)NC.C=O  20.5 ± 0.6  -38.4 ± 0.6
CNC1(OCO)C=C1C>>CNC1=CC1C.O=CO  39.5 ± 0.6  -4.0 ± 0.6
CNC1(OCO)C=C1C>>C=O.CNC1(O)C=C1C  49.2 ± 0.6  18.0 ± 0.6
CNC1(OCO)C=C1C>>CN[C@]12OCO[C@H]1[C@@H]2C  63.8 ± 0.7  -21.2 ± 0.6
CCOC(CNO)OC>>CCOC(C=N)OC.O  63.0 ± 0.6  -22.8 ± 0.6
CCOC(CNO)OC>>CCO/C=C/NO.CO  70.0 ± 0.6  23.4 ± 0.6
CCOC(CNO)OC>>CCOC([O-])C[NH+](C)O  72.6 ± 0.6  24.7 ± 0.6
CCOC(CNO)OC>>CCOC(NCO)OC  88.5 ± 0.7  -34.6 ± 0.6
CCOC(CNO)OC>>CCOC(C)OC.N=O  114.9 ± 0.7  28.5 ± 2.1
CCCC(C)C[SiH2]C>>C=C(C)CCC.C[SiH3]  85.3 ± 0.6  27.9 ± 0.6
CCCC(C)C[SiH2]C>>C[SiH2]C(C)CC(C)C  91.2 ± 0.6  0.1 ± 0.6
CCCC(C)C[SiH2]C>>C.CCC/C=C/[SiH2]C  92.5 ± 2.1  18.3 ± 0.6
CCCC(C)C[SiH2]C>>C=C.C[SiH2]CC(C)C  94.5 ± 2.1  24.9 ± 0.6
CCCC(C)C[SiH2]C>>CCCC(C)[SiH](C)C  116.2 ± 2.2  -8.8 ± 0.6
C=CN(C)OC.N=C1NC(O)O1>>C=CN(C)OC.N=C(O)NC=O  14.0 ± 0.8  -24.2 ± 0.8
O=C=C=C(O/C=C\[SiH3])OCO>>C=O.O=C=CC(=O)O/C=C\[SiH3]  13.9 ± 0.8  -11.9 ± 0.8
O=C=C=C(O/C=C\[SiH3])OCO>>O=CC([SiH3])C(=O)C#COCO  43.0 ± 0.8  8.0 ± 0.8
C[C@]1(N)CC=C[C@@H]1Br>>Br.CC1(N)C=CC=C1  41.5 ± 0.6  21.2 ± 0.6
C[C@]1(N)CC=C[C@@H]1Br>>CC1([NH3+])CC=C[C-]1Br  62.1 ± 0.6  61.0 ± 0.6
C[C@]1(N)CC=C[C@@H]1Br>>CC1=CC=CC1Br.N  62.7 ± 0.6  13.2 ± 0.6
C[C@]1(N)CC=C[C@@H]1Br>>CC(=N)CC/C=C\Br  67.5 ± 0.6  13.4 ± 0.6
C[C@]1(N)CC=C[C@@H]1Br>>C[C@@]12CC[C@@H](N1)[C@@H]2Br  77.6 ± 2.1  13.4 ± 0.6
C[C@]1(N)CC=C[C@@H]1Br>>CC(=N)C/C=C\CBr  95.7 ± 0.6  11.9 ± 0.6
C[C@]1(N)CC=C[C@@H]1Br>>C/C=C\C(Br)C(C)=N  97.3 ± 0.6  11.7 ± 0.6